Computed reactions and their energies (gas phase, electronic energies; reactants and products apart; closed-shell steps only; from a machine-learned potential, ±0.7 kcal/mol)

reaction, reaction energy (kcal/mol)
B1CCNC1.O[C@@H]1C[C@@H]1BS -> C[C@H](BS)[C@H](O)B1CCNC1 | -33
CC[C@@H]1C[C@]1(C)CC#CCF -> CC/C(C)=C(/C)CC#CCF | -6
CC[C@@H]1C[C@]1(C)CC#CCF -> C/C=C/C(C)(C)CC#CCF | -7
NC(N)=C(N)N -> N=C(N)[C-](N)[NH3+] | 31
NC(N)=C(N)N -> [NH-]C([NH3+])=C(N)N | 39
CC/C(O)=C(/Br)C(=S)SC -> CCC1(O)SC(SC)=C1Br | 10
CC/C(O)=C(/Br)C(=S)SC -> C/C=C(O)\C(Br)=C(\[S-])[SH+]C | 45
CC/C(O)=C(/Br)C(=S)SC -> CCC(=O)/C(Br)=C(/S)SC | 5
CC/C(O)=C(/Br)C(=S)SC -> C=S.CCC(O)C(Br)=C=S | 49
CC/C(O)=C(/Br)C(=S)SC -> C=C(O)C(Br)=C(SC)SC | 18
CN1CN=C2CCN(C=O)C21 -> C=NC1CCN(C=O)/C1=N\C | 5
CN1CN=C2CCN(C=O)C21 -> CN1CNC2=CCN(C=O)C21 | 8
CN1CN=C2CCN(C=O)C21 -> CN1C[N-]C2=CC[NH+](C=O)C21 | 65
CN1CN=C2CCN(C=O)C21 -> C=O.CN1CN=C2CC=NC21 | 40
CC#CN(C)P.O=C(S)NCO -> CC#CNC.OCNC(=S)OP | 2
CC#CN(C)P.O=C(S)NCO -> C/C=C(/OCNC(=O)S)N(C)P | -32
C=C(C)PN(C)OCCC -> C=C(C)[PH](=NC)OCCC | -45
C=C(C)PN(C)OCCC -> C=NOCCC.CC(C)=P | 14
C=C(C)PN(C)OCCC -> C=C(C)/P=N/C.CCCO | -19
C=C(C)PN(C)OCCC -> C=C(C)/P=N\C.CCCO | -15
C=C(C)PN(C)OCCC -> C=NPC(=C)C.CCCO | -16
C=C(C)PN(C)OCCC -> C[C@@H]1CON(C)P[C@H](C)C1 | -19
CC[C@@H](N)[C@H]1C=CCS1 -> C1=CSCC1.CCC=N | 21
CC[C@@H](N)[C@H]1C=CCS1 -> C/C=C/N.C1=CSCC1 | 23
CC[C@@H](N)[C@H]1C=CCS1 -> C=CCC(=S)C(N)CC | 17
CC[C@@H](N)[C@H]1C=CCS1 -> CC/C=C1\C=CCS1.N | 11
CC[C@@H](N)[C@H]1C=CCS1 -> CC/C(N)=C\C=C/CS | 12
CC[C@@H](N)[C@H]1C=CCS1 -> C/C=C/C1C=CCS1.N | 16